Lowest calculated barriers found (electronic energies, gas phase; reactants and products apart; closed-shell steps only)

reaction, barrier, reaction energy (eV)
FC(F)(F)/C=C/C=N/Cl>>FC(F)(F)C1C=CN1Cl,1.92 ± 0.03,0.97 ± 0.03
FC(F)(F)/C=C/C=N/Cl>>Cl.N#C/C=C/C(F)(F)F,2.46 ± 0.09,-0.80 ± 0.03
FC(F)(F)/C=C/C=N/Cl>>FC(F)(F)C=C=CNCl,3.16 ± 0.03,1.13 ± 0.03
FC(F)(F)/C=C/C=N/Cl>>FC(F)(F)/C=C/N=C/Cl,3.36 ± 0.03,-0.71 ± 0.03
FC(F)(F)/C=C/C=N/Cl>>F.FC(F)=C=C/C=N/Cl,3.72 ± 0.03,2.07 ± 0.03
CC1N=CCS1.NO[SiH2]CBr>>C[C@H]1N[C@H](NO[SiH2]CBr)CS1,2.21 ± 0.03,-0.73 ± 0.03
CO[C@H](O)[C@@H](C)C(C)C>>CC(C)C(C)C=O.CO,2.00 ± 0.02,0.58 ± 0.02
CO[C@H](O)[C@@H](C)C(C)C>>CO/C=C(/C)C(C)C.O,3.03 ± 0.02,0.76 ± 0.02
CO[C@H](O)[C@@H](C)C(C)C>>CCC(C)C.COC=O,3.68 ± 0.02,0.02 ± 0.02
CO[C@H](O)[C@@H](C)C(C)C>>C.CC(C)C(C)C(=O)O,3.86 ± 0.09,-0.84 ± 0.02